Loss of acetylene, calculated barrier (gas phase, no zero-point energy; closed-shell steps only; ±0.02 eV)

(barrier; eV)
C=COC(=O)CCC(C)C | C#C.CC(C)CCC(=O)O | 2.65
BN(C)C(O)C#C | BN(C)C=O.C#C | 2.92
C#C/C(N)=C\C | C#C.CC=C=N | 4.07
C=CO[SiH2]OC(C)O | C#C.CC(O)O[SiH2]O | 3.68
C=COC(C)CNC | C#C.CNCC(C)O | 3.52
C#CN(C=C)CCC | C#C.C=C=NCCC | 2.75
C=CC1CC=C1[SiH3] | C#C.[SiH3]C1=CCC1 | 3.20